Calculated start, saddle point and product (gas phase, electronic energies; ±0.03 eV)

CCCC1(Br)CCCOC1 → Br.CC/C=C1\CCCOC1 (loss of hydrogen bromide)

25
reactant, positions in Å
C -2.7 0.8 2.2
C -1.7 -0.0 1.4
C -0.6 0.8 0.9
C 0.5 0.0 0.2
Br 1.5 -1.0 1.6
C 0.1 -1.0 -0.9
C 1.2 -1.5 -1.6
C 2.1 -0.4 -2.1
O 2.6 0.4 -1.1
C 1.5 1.0 -0.4
H -3.5 0.2 2.6
H -3.1 1.6 1.6
H -2.2 1.3 3.1
H -1.3 -0.8 2.1
H -2.3 -0.5 0.6
H -0.2 1.4 1.7
H -1.0 1.5 0.1
H -0.6 -0.4 -1.5
H -0.5 -1.7 -0.4
H 0.9 -2.1 -2.5
H 1.8 -2.2 -1.0
H 1.6 0.2 -2.9
H 3.0 -0.8 -2.6
H 1.0 1.6 -1.1
H 2.0 1.6 0.4

25
transition state, 2.09 eV above the reactant
C -2.7 1.0 2.1
C -2.0 0.2 1.1
C -0.6 0.8 0.8
C 0.3 0.3 -0.1
Br 1.7 -0.7 2.2
C 0.1 -1.1 -0.7
C 1.4 -1.7 -1.3
C 2.1 -0.6 -2.1
O 2.5 0.5 -1.2
C 1.4 1.1 -0.7
H -3.7 0.5 2.3
H -2.9 2.0 1.8
H -2.2 1.1 3.0
H -1.8 -0.8 1.4
H -2.5 0.1 0.1
H 0.1 0.4 1.6
H -0.6 1.9 0.9
H -0.6 -0.9 -1.5
H -0.4 -1.7 0.0
H 1.1 -2.5 -1.9
H 2.0 -2.0 -0.5
H 1.5 -0.2 -2.9
H 3.1 -1.0 -2.5
H 0.9 1.7 -1.5
H 1.7 1.8 0.1

25
product, 0.81 eV relative to the reactant
C -2.4 0.9 2.5
C -1.8 0.1 1.3
C -0.7 0.9 0.6
C -0.0 0.5 -0.4
Br 1.7 -1.1 2.7
C -0.2 -0.9 -1.1
C 1.1 -1.5 -1.4
C 2.1 -0.6 -2.0
O 2.3 0.6 -1.2
C 1.0 1.3 -1.1
H -3.1 0.3 3.0
H -2.8 1.8 2.2
H -1.6 1.1 3.3
H -1.4 -0.9 1.7
H -2.6 -0.1 0.6
H 1.1 -0.3 1.6
H -0.4 1.8 1.1
H -0.7 -0.6 -2.1
H -0.9 -1.5 -0.6
H 1.0 -2.4 -2.1
H 1.5 -1.9 -0.5
H 1.7 -0.2 -3.0
H 3.1 -1.0 -2.1
H 0.7 1.6 -2.1
H 1.3 2.2 -0.5

Bond lengths, start to saddle to product (Å; atoms in order): C3–H16 1.09, 1.20, 2.35; C4–Br5 1.98, 2.94, 3.85; Br5–H16 2.93, 2.04, 1.43


C[C@@H]1CC[C@@H](C)NC1 → C/C=N/CC(C)CC

23
reactant, positions in Å
C -1.3 2.4 -0.9
C -0.4 1.2 -0.7
C -1.1 -0.1 -0.8
C -0.2 -1.3 -0.5
C 0.5 -1.1 0.8
C 1.5 -2.3 1.1
N 1.2 0.1 0.9
C 0.3 1.3 0.6
H -1.8 2.3 -1.9
H -0.8 3.3 -0.9
H -2.1 2.4 -0.2
H 0.4 1.2 -1.5
H -1.6 -0.2 -1.8
H -1.9 -0.1 -0.1
H 0.6 -1.4 -1.3
H -0.7 -2.3 -0.6
H -0.3 -1.2 1.6
H 2.0 -2.2 2.1
H 1.0 -3.2 1.0
H 2.3 -2.2 0.3
H 2.0 0.2 0.3
H -0.4 1.3 1.4
H 0.9 2.2 0.7

23
transition state, 4.61 eV above the reactant
C -1.2 2.4 -0.9
C -0.3 1.2 -0.7
C -1.0 -0.1 -1.0
C -0.1 -1.3 -0.9
C 0.6 -1.0 1.0
C 1.5 -2.2 1.3
N 1.3 0.2 1.0
C 0.4 1.3 0.7
H -1.7 2.4 -1.9
H -0.7 3.3 -0.7
H -2.1 2.3 -0.1
H 0.5 1.3 -1.4
H -1.5 -0.1 -1.9
H -1.8 -0.2 -0.2
H 0.6 -1.3 -1.7
H -0.5 -2.3 -0.7
H -0.4 -1.1 1.4
H 1.6 -2.2 2.4
H 0.9 -3.2 1.1
H 2.4 -2.2 0.8
H 1.0 -0.6 -0.2
H -0.4 1.2 1.5
H 0.9 2.2 0.8

23
product, 0.65 eV relative to the reactant
C -1.1 2.3 -1.0
C -0.3 1.1 -0.8
C -1.0 -0.2 -1.2
C -0.1 -1.3 -1.7
C 0.7 -0.8 1.8
C 1.6 -2.0 2.2
N 1.1 0.0 0.9
C 0.2 1.1 0.6
H -1.4 2.4 -2.1
H -0.6 3.3 -0.8
H -2.1 2.3 -0.5
H 0.6 1.2 -1.4
H -1.7 0.1 -1.9
H -1.5 -0.5 -0.3
H 0.4 -0.9 -2.6
H -0.7 -2.2 -2.0
H -0.2 -0.7 2.3
H 1.8 -2.0 3.3
H 1.1 -2.9 1.9
H 2.5 -1.9 1.7
H 0.7 -1.5 -1.0
H -0.7 1.1 1.3
H 0.7 2.1 0.8

Bond lengths, start to saddle to product (Å; atoms in order): C4–C5 1.53, 2.02, 3.67; N7–H21 1.01, 1.41, 2.54; C4–H21 2.75, 1.45, 1.09


CC(Cl)SC(C)(C)CBr → C=CSC(C)(C)CBr.Cl (loss of hydrogen chloride)

21
reactant, positions in Å
C 0.0 1.9 2.6
C -0.5 1.2 1.3
Cl -1.2 2.4 0.2
S 0.9 0.3 0.6
C 0.2 -0.6 -0.8
C 0.3 0.2 -2.1
C -1.2 -1.1 -0.5
C 1.1 -1.9 -0.9
Br 3.0 -1.6 -1.1
H 0.4 1.2 3.3
H 0.8 2.6 2.4
H -0.8 2.4 3.1
H -1.3 0.5 1.6
H 1.3 0.5 -2.3
H -0.1 -0.4 -2.9
H -0.3 1.1 -2.0
H -1.5 -1.7 -1.3
H -1.3 -1.6 0.5
H -1.9 -0.2 -0.5
H 1.0 -2.5 0.0
H 0.8 -2.5 -1.7

21
transition state, 1.84 eV above the reactant
C 0.1 2.0 2.4
C -0.2 1.0 1.5
Cl -0.5 3.4 -0.3
S 1.0 0.0 0.9
C 0.2 -0.8 -0.6
C 0.2 0.1 -1.8
C -1.3 -1.2 -0.3
C 1.0 -2.1 -0.8
Br 2.9 -1.8 -1.1
H 1.1 2.1 2.8
H -0.0 2.8 1.5
H -0.8 2.3 3.1
H -1.2 0.9 1.1
H 1.3 0.4 -2.0
H -0.2 -0.3 -2.6
H -0.3 1.1 -1.6
H -1.6 -1.9 -1.1
H -1.3 -1.8 0.6
H -1.9 -0.4 -0.3
H 0.9 -2.8 0.0
H 0.6 -2.6 -1.7

21
product, 0.67 eV relative to the reactant
C 0.1 2.1 2.3
C -0.2 1.0 1.5
Cl 0.0 3.9 -0.8
S 0.8 -0.3 1.2
C 0.1 -0.9 -0.4
C 0.1 0.1 -1.5
C -1.3 -1.5 -0.1
C 1.0 -2.1 -0.8
Br 2.8 -1.7 -1.2
H 1.1 2.2 2.7
H 0.2 3.1 0.2
H -0.6 2.8 2.6
H -1.3 1.0 1.2
H 1.1 0.5 -1.7
H -0.3 -0.4 -2.4
H -0.6 0.9 -1.2
H -1.7 -2.0 -1.1
H -1.3 -2.3 0.6
H -2.0 -0.7 0.2
H 1.0 -2.9 0.1
H 0.6 -2.6 -1.7

Bond lengths, start to saddle to product (Å; atoms in order): C1–H11 1.09, 1.20, 2.36; C2–Cl3 1.81, 2.97, 3.73; Cl3–H11 2.92, 1.89, 1.28